Calculated barriers for different R in [R]CS with acetate (substitution at carbon) (electronic energies, gas phase; relative to the pair in contact; products in contact; lowest routes found; ±0.6 kcal/mol)

R = propynyl: CC#CCS.CC(=O)[O-] → CC#CCOC(C)=O.[SH-]

barrier, reaction energy (kcal/mol)
R = methoxycarbonyl, 30.8, 17.6
R = amino, 31.0, 10.2
R = aminomethyl, 31.2, 10.2
R = 4-chlorophenyl, 33.8, 15.1
R = propargyl, 38.4, 14.0
R = propynyl, 38.9, 15.9
R = oxiranyl, 41.2, 16.2